Calculated start, saddle point and product (gas phase, no zero-point energy; ±0.02 eV)

O[C@@]12CC[C@@H](C1)[C@]21[BH2-][OH+]1 → BC(=O)C1(O)CCCC1

Start (Å)
B 0.36 -0.92 -2.03
C -0.16 -0.40 -0.68
O -1.29 -0.56 -1.67
C -0.44 -0.93 0.73
C 0.90 -0.58 1.40
C 1.08 0.86 0.86
C -0.20 0.97 0.02
O -0.47 2.15 -0.65
C -1.26 0.37 0.96
H 0.48 -2.09 -2.20
H 0.75 -0.14 -2.85
H -1.72 -1.40 -1.50
H -0.85 -1.92 0.90
H 1.70 -1.25 1.09
H 0.82 -0.61 2.48
H 1.98 0.97 0.24
H 1.10 1.62 1.64
H 0.21 2.28 -1.31
H -2.24 0.35 0.49
H -1.32 0.76 1.98

Saddle point (Å), 2.62 eV above the start
B 0.35 -0.89 -2.20
C -0.13 -0.28 -0.85
O -1.15 -0.59 -1.85
C -0.59 -0.94 0.73
C 0.79 -0.68 1.34
C 1.03 0.79 0.90
C -0.21 0.98 0.02
O -0.43 2.20 -0.59
C -1.34 0.39 0.87
H 0.66 -2.04 -2.27
H 0.80 -0.08 -2.96
H -1.01 -1.17 -0.60
H -1.05 -1.91 0.95
H 1.54 -1.37 0.96
H 0.73 -0.79 2.42
H 1.95 0.91 0.33
H 1.02 1.49 1.73
H 0.23 2.33 -1.28
H -2.29 0.41 0.34
H -1.44 0.77 1.88

Product (Å), -0.91 eV from the start
B 0.67 -0.88 -1.84
C -0.08 0.46 -1.53
O -0.42 1.14 -2.50
C -0.53 -1.15 1.18
C 0.93 -0.72 0.94
C 0.86 0.79 0.73
C -0.40 0.94 -0.13
O -0.90 2.25 -0.18
C -1.39 -0.05 0.53
H 0.06 -1.90 -1.89
H 1.81 -0.84 -2.14
H -0.72 -2.14 0.75
H -0.73 -1.21 2.24
H 1.35 -1.21 0.05
H 1.60 -1.01 1.75
H 1.74 1.22 0.26
H 0.69 1.31 1.67
H -1.02 2.45 -1.12
H -2.11 -0.44 -0.19
H -1.94 0.52 1.27

Bond lengths, start to saddle to product (Å; atoms in order): B1-O3 1.73, 1.57, 2.39; C2-C4 1.53, 1.78, 3.18; O3-H12 0.96, 1.39, 4.62; C4-H12 2.61, 1.41, 1.09


CC/C=C/P(C)C → C[C@@H]1C[C@H]1P(C)C

Start (Å)
C -0.77 -0.68 -3.13
C -1.24 -0.86 -1.69
C -0.25 -0.34 -0.70
C -0.49 0.65 0.17
P 0.70 1.43 1.29
C 2.07 0.22 1.27
C -0.08 0.97 2.90
H -1.50 -1.09 -3.83
H 0.18 -1.19 -3.29
H -0.63 0.38 -3.36
H -1.41 -1.93 -1.50
H -2.20 -0.37 -1.54
H 0.74 -0.79 -0.74
H -1.47 1.10 0.17
H 2.62 0.28 0.33
H 1.72 -0.81 1.41
H 2.77 0.47 2.07
H -0.23 -0.11 2.98
H 0.55 1.31 3.71
H -1.04 1.47 2.99

Saddle point (Å), 3.24 eV above the start
C -0.71 -1.56 -2.76
C -1.17 -0.41 -1.93
C -0.43 0.01 -0.74
C -0.60 1.20 0.04
P 0.37 1.63 1.49
C 2.04 0.99 1.05
C -0.09 0.32 2.71
H -1.53 -2.14 -3.16
H -0.07 -2.23 -2.18
H -0.11 -1.21 -3.61
H -1.21 -0.71 -0.28
H -2.12 0.06 -2.14
H 0.53 -0.49 -0.64
H -1.47 1.81 -0.15
H 2.43 1.55 0.20
H 2.05 -0.07 0.83
H 2.70 1.17 1.90
H 0.03 -0.68 2.28
H 0.54 0.41 3.59
H -1.13 0.45 3.01

Product (Å), 0.20 eV from the start
C -1.40 -0.95 -2.20
C -0.37 -0.00 -1.64
C 1.05 -0.44 -1.52
C 0.21 -0.26 -0.27
P 0.55 1.15 0.81
C 1.68 0.35 2.02
C -1.00 1.13 1.79
H -2.41 -0.68 -1.89
H -1.21 -1.97 -1.85
H -1.37 -0.96 -3.29
H 1.29 -1.45 -1.82
H -0.52 1.04 -1.89
H 1.83 0.29 -1.71
H -0.11 -1.18 0.21
H 2.62 0.11 1.52
H 1.25 -0.55 2.44
H 1.91 1.05 2.82
H -1.22 0.14 2.18
H -0.92 1.83 2.63
H -1.83 1.46 1.16

Bond lengths, start to saddle to product (Å; atoms in order): C2-H11 1.09, 1.68, 2.21; C2-C4 2.51, 2.61, 1.51; C3-H11 2.13, 1.16, 1.08


N#C[C@]1(Br)O[C@@H]1O → N#CC(=O)C(O)Br

Start (Å)
N 1.31 -0.17 -2.19
C 0.65 -0.47 -1.29
C -0.17 -0.75 -0.13
Br -0.16 -2.58 0.39
O -1.41 -0.08 -0.09
C -0.42 0.32 0.85
O 0.10 1.57 0.75
H -0.61 0.05 1.88
H 0.32 1.77 -0.16

Saddle point (Å), 0.96 eV above the start
N 0.23 -2.14 -1.18
C 0.23 -1.44 -0.25
C 0.05 -0.34 0.71
Br 2.07 0.02 1.35
O -0.87 -0.37 1.58
C -0.17 0.94 0.05
O -0.56 1.07 -1.16
H -0.20 1.83 0.66
H -0.49 0.21 -1.63

Product (Å), -0.77 eV from the start
N -0.23 -2.35 -1.12
C -0.35 -1.54 -0.29
C -0.50 -0.44 0.68
Br 2.07 0.56 0.76
O -1.13 -0.56 1.69
C 0.19 0.85 0.25
O 0.04 1.15 -1.08
H -0.17 1.67 0.85
H 0.38 0.43 -1.62

Changing bonds at start, saddle and product (Å; atoms numbered as listed): C3-Br4 1.91, 2.15, 2.76; O5-C6 1.43, 2.13, 2.41; Br4-C6 2.95, 2.75, 1.97